Calculated reactions, lowest barriers found (electronic energies, gas phase; reactants and products apart; closed-shell steps only)

C#C/C(F)=C/N.C#CC(F)=C=C

| product | reaction energy (kJ/mol) | barrier (kJ/mol) | kind |
|---|---|---|---|
| C=C1C=C(/C(F)=C/N)C=C=C1F | -261 ± 4 | 108 ± 4 | [4+2] cycloaddition |

FCCC[SiH3]

| product | reaction energy (kJ/mol) | barrier (kJ/mol) | kind |
|---|---|---|---|
| C=CC[SiH3].F | +50 ± 2 | 263 ± 2 | loss of hydrogen fluoride |
| CCC[SiH2]F | -220 ± 1 | 295 ± 2 |  |
| C1CC1.F[SiH3] | -51 ± 1 | 299 ± 2 |  |
| F.[SiH3]C1CC1 | +75 ± 2 | 341 ± 2 | loss of hydrogen fluoride |
| FC1CC[SiH2]1.[H][H] | +144 ± 1 | 370 ± 2 | loss of hydrogen |
| FCCC=[SiH2].[H][H] | +230 ± 2 | 388 ± 1 | loss of hydrogen |
| C=C.FC[SiH3] | +136 ± 2 | 436 ± 1 | loss of ethylene |

CO[C@H]1[C@@H]2CN[C@H]1C2

| product | reaction energy (kJ/mol) | barrier (kJ/mol) | kind |
|---|---|---|---|
| C[C@@H]1C[C@H](C=O)CN1 | -151 ± 2 | 300 ± 9 |  |
| CO[C@H]1[C@H]2[CH-][C@@H]1[NH2+]C2 | +298 ± 3 | 320 ± 2 | hydrogen shift |
| C[C@@H]1CN[C@H](C=O)C1 | -148 ± 2 | 325 ± 9 |  |
| CO[C@@H]1C=NC[C@@H]1C | -92 ± 2 | 383 ± 2 |  |
| C=CC(/C=N\C)OC | +7 ± 2 | 495 ± 9 |  |

C=C(N)C(C)C(=C)C1(N)CC1

| product | reaction energy (kJ/mol) | barrier (kJ/mol) | kind |
|---|---|---|---|
| C=C(N)C(C)C(=C)C(=N)CC | -58 ± 3 | 241 ± 9 |  |
| C[C@H]1C(=N)CC[C@H]1C1(N)CC1 | -74 ± 3 | 306 ± 9 |  |

CC(=O)[SiH2]N.CCOP(C)C

| product | reaction energy (kJ/mol) | barrier (kJ/mol) | kind |
|---|---|---|---|
| CC.CC(=O)[SiH](N)OP(C)C | -205 ± 3 | 236 ± 3 |  |
| CCC(C)=O.CP(C)O[SiH2]N | -205 ± 3 | 272 ± 9 |  |

CCN(C)C

| product | reaction energy (kJ/mol) | barrier (kJ/mol) | kind |
|---|---|---|---|
| C=C.CNC | +95 ± 2 | 285 ± 1 | loss of ethylene |
| [CH2-][NH+](C)CC | +239 ± 1 | 331 ± 2 | [1,2] hydrogen shift |
| C.C=[N+]([CH2-])C | +196 ± 1 | 346 ± 1 | loss of methane |
| C=CN(C)C.[H][H] | +132 ± 1 | 423 ± 2 | loss of hydrogen |

CCS

| product | reaction energy (kJ/mol) | barrier (kJ/mol) | kind |
|---|---|---|---|
| C=C.S | +97 ± 1 | 297 ± 1 | loss of hydrogen sulfide |
| CC=S.[H][H] | +143 ± 1 | 353 ± 1 | loss of hydrogen |
| C=CS.[H][H] | +154 ± 1 | 377 ± 8 | loss of hydrogen |

Fc1ccc(CCC(F)F)cc1

| product | reaction energy (kJ/mol) | barrier (kJ/mol) | kind |
|---|---|---|---|
| F.F/C=C\Cc1ccc(F)cc1 | +93 ± 4 | 289 ± 4 | loss of hydrogen fluoride |